Loss of carbon dioxide, calculated barrier (gas phase, electronic energies; closed-shell steps only)

barrier in kcal/mol
O=C[C@H]1CC[C@@H](C(=O)O)C1 → O=C=O.O=CC1CCCC1: 78.2 ± 0.4
CC(=O)N[C@H]1CC[C@@H](C(=O)O)C1 → CC(=O)NC1CCCC1.O=C=O: 76.0 ± 0.8
C/C=C(\NC(=O)O)C(=O)OC → C/C=C(\N)C(=O)OC.O=C=O: 43.3 ± 0.8
O=C(O)C[C@H]1CC[C@H](CCl)C1 → C[C@H]1CC[C@H](CCl)C1.O=C=O: 78.1 ± 0.8
N#Cc1ccc([C@H]2CC[C@@H](C(=O)O)C2)cc1 → N#Cc1ccc(C2CCCC2)cc1.O=C=O: 78.9 ± 1.1
O=C1OCC1=S → O=C=O.[C]1CS1: 51.9 ± 0.4